ClCBr with 9 partners: lowest calculated barriers found (gas phase, no zero-point energy; relative to separate molecules; products apart, ions in contact; closed-shell steps only; machine-learned potential)

- nitrone → C=[N+](C)OCCl.[Br-] (barrier 137 ± 2 kJ/mol, reaction energy 50 ± 2 kJ/mol)
- N,N-dimethylvinylamine → CN(C)C(Br)CCCl (barrier 138 ± 3 kJ/mol, reaction energy -139 ± 2 kJ/mol)
- methanethiol → Br.CSCCl (barrier 171 ± 2 kJ/mol, reaction energy -28 ± 2 kJ/mol)
- 2-methoxybutadiene → CO/C(C)=C/CC(Cl)Br (barrier 206 ± 3 kJ/mol, reaction energy -108 ± 3 kJ/mol)
- isoprene → CC(C)=CCC(Cl)Br (barrier 211 ± 3 kJ/mol, reaction energy -105 ± 2 kJ/mol)
- acetic acid → Br.CC(=O)OCCl (barrier 218 ± 2 kJ/mol, reaction energy 11 ± 2 kJ/mol)
- hydrogen bromide → BrCBr.Cl (barrier 227 ± 1 kJ/mol, reaction energy -8 ± 1 kJ/mol)
- hydrogen fluoride → Br.FCCl (barrier 231 ± 1 kJ/mol, reaction energy 21 ± 1 kJ/mol)
- hydrogen cyanide → ClC/N=C\Br (barrier 238 ± 1 kJ/mol, reaction energy -34 ± 1 kJ/mol)